Computed reactions, easiest found (gas phase, no zero-point energy; closed-shell steps only; ±4 kJ/mol)

CC(C)(C)C/C([O-])=C\c1ccc(F)cc1

| product | reaction energy (kJ/mol) | barrier (kJ/mol) | kind |
|---|---|---|---|
| CC(C)(C)C/C(O)=[C-]\c1ccc(F)cc1 | 146 | 241 | [1,3] hydrogen shift |

CP(C)C/C([O-])=C/Cc1ccccc1

| product | reaction energy (kJ/mol) | barrier (kJ/mol) | kind |
|---|---|---|---|
| CP(C)C/C(O)=C/[CH-]c1ccccc1 | 82 | 128 | [1,4] hydrogen shift |